Lowest calculated barriers found (electronic energies, gas phase; products apart)

FCC1COO1
- C=O.O=CCF: barrier 108 ± 9 kJ/mol   ΔE -218 ± 2 kJ/mol
- FC1COOC1: barrier 280 ± 2 kJ/mol   ΔE -82 ± 2 kJ/mol
- OOC/C=C\F: barrier 284 ± 2 kJ/mol   ΔE -27 ± 2 kJ/mol

---

CS(=O)(=O)C1COO1
- CS(=O)(=O)OCC=O: barrier 103 ± 9 kJ/mol   ΔE -339 ± 2 kJ/mol
- CS(=O)(O)=C1COO1: barrier 259 ± 2 kJ/mol   ΔE 216 ± 2 kJ/mol
- C=S(=O)(O)C1COO1: barrier 266 ± 2 kJ/mol   ΔE 189 ± 2 kJ/mol

---

ClCC1COO1
- C=O.O=CCCl: barrier 104 ± 9 kJ/mol   ΔE -215 ± 2 kJ/mol
- ClC1COOC1: barrier 228 ± 2 kJ/mol   ΔE -70 ± 2 kJ/mol
- OOC/C=C/Cl: barrier 272 ± 2 kJ/mol   ΔE -20 ± 2 kJ/mol
- C=C1COO1.Cl: barrier 296 ± 2 kJ/mol   ΔE 67 ± 2 kJ/mol
- ClC1CCOO1: barrier 316 ± 2 kJ/mol   ΔE -85 ± 2 kJ/mol